Computed reactant, transition state and product (electronic energies, gas phase; ±3 kJ/mol)

C=CN(O)N(C)COS → C/C=[N+](\[O-])N(C)COS ([1,4] hydrogen shift)

Reactant (Å):
C 0.37 1.89 -1.81
C -0.11 0.68 -1.48
N 0.55 -0.27 -0.70
O 1.61 0.27 0.07
N -0.30 -1.12 0.02
C 0.37 -2.39 0.26
C -0.79 -0.56 1.27
O -1.65 0.54 1.04
S -1.10 2.02 1.56
H 1.33 2.23 -1.46
H -0.19 2.51 -2.48
H -1.06 0.31 -1.85
H 1.24 1.03 0.55
H 0.67 -2.80 -0.70
H 1.26 -2.28 0.89
H -0.33 -3.07 0.74
H 0.02 -0.26 1.94
H -1.38 -1.34 1.75
H -0.67 2.48 0.37

Transition state (Å), 124 kJ/mol above it:
C 0.79 1.57 -2.04
C -0.07 0.51 -1.66
N 0.44 -0.27 -0.73
O 1.62 0.18 -0.26
N -0.38 -1.04 0.10
C 0.28 -2.30 0.41
C -0.71 -0.30 1.30
O -1.63 0.72 0.91
S -2.12 1.65 2.19
H 1.76 1.29 -2.45
H 0.32 2.39 -2.57
H -1.12 0.39 -1.87
H 1.43 1.33 -0.78
H 0.52 -2.80 -0.52
H 1.19 -2.16 1.00
H -0.43 -2.92 0.97
H 0.18 0.16 1.74
H -1.17 -0.99 2.00
H -1.06 2.46 2.26

Product (Å), at -35 kJ/mol:
C 0.88 1.49 -2.30
C 0.01 0.53 -1.59
N 0.44 -0.00 -0.48
O 1.56 0.22 0.06
N -0.47 -0.92 0.16
C 0.21 -2.21 0.29
C -0.77 -0.39 1.47
O -1.59 0.75 1.26
S -1.94 1.56 2.66
H 1.81 1.01 -2.60
H 0.38 1.89 -3.18
H -0.98 0.24 -1.89
H 1.16 2.31 -1.63
H 0.46 -2.57 -0.71
H 1.12 -2.14 0.89
H -0.49 -2.91 0.75
H 0.14 -0.09 2.00
H -1.31 -1.15 2.03
H -0.79 2.25 2.78

Changing bonds at start, saddle and product (Å; atoms numbered as listed): O4-H13 0.97, 1.27, 2.72; C1-H13 2.66, 1.44, 1.09